Retro-[4+2] cycloaddition, calculated (gas phase, no zero-point energy; products apart; closed-shell steps only; ±0.6 kcal/mol)

reaction energy in kcal/mol
O=C1C=CCN=N1 | C=CC=C=O.N#N | -36
FC1=NCCCN1 | C=C.C=NC(=N)F | +44
CN1CCNC=N1 | C/N=N/C=N.C=C | +40
CC1=C=CSC(C)S1 | CC#CC=S.CC=S | +25
C=C1OC(Cl)C(C)=C=C1C | C=C=O.CC#C/C(C)=C\Cl | +2
CC1OC=CN(O)S1 | CC=S.O=C/C=N/O | 0
NC1=C=CC(O)(CF)CO1 | C#CC(N)=O.C=C(O)CF | -4
CC1=C=CSC(C)S1 | C#CC(C)=S.CC=S | +26
O=NC1CCN=CO1 | C=CN=O.C=NC=O | +33
NSC1=CNCOC1=S | C=O.N=CC(=C=S)SN | +41
C=C=C=C1SCN(N)C=C1Cl | C=C=C=C=C(Cl)/C=N/N.C=S | +47
N/N=C1\N=CCCO1 | C=CN=C=NN.C=O | +45